Calculated reactions, lowest barriers found (electronic energies, gas phase; reactants and products apart; closed-shell steps only; machine-learned potential)

Start: CCOC(S)NOCCN
* CCOC([S-])[NH2+]OCCN, Ea = 150 ± 3 kJ/mol   ΔE 75 ± 3 kJ/mol
* CCO.NCCONC=S, Ea = 189 ± 3 kJ/mol   ΔE 42 ± 3 kJ/mol
* CCO/C=N/OCCN.S, Ea = 190 ± 3 kJ/mol   ΔE 26 ± 3 kJ/mol
* CCO.NCCO/N=C\S, Ea = 243 ± 3 kJ/mol   ΔE 23 ± 3 kJ/mol
* CCOC(=N)S.NCCO, Ea = 264 ± 9 kJ/mol   ΔE -140 ± 3 kJ/mol

---

Start: NC1C=CON1.O=C1C=NC1
* N[C@@H]1C[C@@H]([C@H]2N=CC2=O)ON1, Ea = 158 ± 3 kJ/mol   ΔE -111 ± 3 kJ/mol
* N[C@@H]1NO[C@H]2OC3=CN(C3)[C@H]21, Ea = 289 ± 3 kJ/mol   ΔE 239 ± 3 kJ/mol

---

Start: CP12=C(CBr)C1N2
* C/P=C(/C=N)CBr, Ea = 111 ± 2 kJ/mol   ΔE 10 ± 2 kJ/mol
* C=C(C=N)P(C)Br, Ea = 125 ± 2 kJ/mol   ΔE -71 ± 2 kJ/mol
* C=P/C(=C\N)CBr, Ea = 240 ± 2 kJ/mol   ΔE 18 ± 2 kJ/mol
* BrCC1=P2=NC12.C, Ea = 316 ± 2 kJ/mol   ΔE 214 ± 2 kJ/mol

---

Start: C=C/C=C\Cl.CC1N2CCN12
* C=CC(CCl)CC1N2CCN12, Ea = 261 ± 9 kJ/mol   ΔE -82 ± 3 kJ/mol
* C/C=C\C(Cl)CC1N2CCN12, Ea = 265 ± 3 kJ/mol   ΔE -95 ± 3 kJ/mol

---

Start: N=CC(N)(O)F.O[SiH2]S
* N[C@@](O)(F)CN[Si@@H](O)S, Ea = 140 ± 3 kJ/mol   ΔE -199 ± 3 kJ/mol
* N=C[C@@](N)(F)O[Si@@H](O)S.[H][H], Ea = 163 ± 3 kJ/mol   ΔE -85 ± 3 kJ/mol
* N[C@@H](O[SiH2]S)[C@](N)(O)F, Ea = 179 ± 3 kJ/mol   ΔE -78 ± 3 kJ/mol

---

Start: C#CC1(N)C=COC1
* C#C.N=C1C=COC1, Ea = 262 ± 2 kJ/mol   ΔE 54 ± 2 kJ/mol
* C#Cc1ccoc1.N, Ea = 271 ± 2 kJ/mol   ΔE -29 ± 2 kJ/mol
* N/C(=C\C=O)C1=CC1, Ea = 327 ± 2 kJ/mol   ΔE -8 ± 2 kJ/mol
* C#C[C@@]12COC[C@@H]1N2, Ea = 354 ± 2 kJ/mol   ΔE 41 ± 2 kJ/mol
* C=C1NC12C=COC2, Ea = 378 ± 2 kJ/mol   ΔE 10 ± 2 kJ/mol

---

Start: CC[C@@](C)(F)[C@H](C)S
* C/C=C(/C)C(C)S.F, Ea = 236 ± 2 kJ/mol   ΔE 68 ± 2 kJ/mol
* C/C=C(\C)C(C)S.F, Ea = 237 ± 2 kJ/mol   ΔE 66 ± 2 kJ/mol
* C=CC(C)(F)CC.S, Ea = 304 ± 3 kJ/mol   ΔE 93 ± 2 kJ/mol
* CC=S.CCC(C)F, Ea = 337 ± 2 kJ/mol   ΔE 102 ± 2 kJ/mol
* CCC(C)(F)CCS, Ea = 393 ± 2 kJ/mol   ΔE 6 ± 2 kJ/mol

---

Start: BrC1=C2CC12.CCC(Cl)OC
* CO[C@@H](Cl)CC[C@H]1CC=C1Br, Ea = 116 ± 3 kJ/mol   ΔE -315 ± 3 kJ/mol

---

Start: CC[C@@]12C[C@]1(F)SC2=O
* CCC(=C=O)CC(F)=S, Ea = 97 ± 3 kJ/mol   ΔE -14 ± 3 kJ/mol
* CCC(=C=O)C1(F)CS1, Ea = 186 ± 9 kJ/mol   ΔE 8 ± 3 kJ/mol
* C=C(CC)C(F)=S.[C-]#[O+], Ea = 222 ± 3 kJ/mol   ΔE -31 ± 3 kJ/mol
* CCC1=C(F)C1.O=C=S, Ea = 261 ± 3 kJ/mol   ΔE 96 ± 3 kJ/mol

---

Start: N[C@@H]1C[C@]12SC2=O
* C=C(C=N)C(=O)S, Ea = 92 ± 2 kJ/mol   ΔE -105 ± 2 kJ/mol
* NC1CC1=S.[C-]#[O+], Ea = 111 ± 2 kJ/mol   ΔE 29 ± 2 kJ/mol

---

Start: C=CN(O)CCl.CC1=C(F)C1C
* CC1=C(C)C1(F)C(C)N(O)CCl, Ea = 129 ± 4 kJ/mol   ΔE -168 ± 4 kJ/mol

---

Start: CC(C)(SNO)C(C)(N)SN
* C=C(N)C(C)(C)SNO.NS, Ea = 212 ± 3 kJ/mol   ΔE 95 ± 3 kJ/mol
* CC(C)(SN)C(C)(N)SNO, Ea = 219 ± 9 kJ/mol   ΔE 2 ± 3 kJ/mol
* CC(C)(S)C(C)(N)SN.N=O, Ea = 250 ± 3 kJ/mol   ΔE 103 ± 3 kJ/mol
* CC(C)(O)C(C)(N)SN.N=S, Ea = 255 ± 9 kJ/mol   ΔE 2 ± 9 kJ/mol
* C=C(SN)C(C)(C)SNO.N, Ea = 313 ± 3 kJ/mol   ΔE 75 ± 3 kJ/mol
* CC(=N)SN.CC(C)SNO, Ea = 410 ± 3 kJ/mol   ΔE 48 ± 3 kJ/mol